Computed reactions, easiest found (gas phase, electronic energies; products in contact; closed-shell steps only)

Start: N#[N+]c1cccc(CN)c1

| product | barrier (eV) | reaction energy (eV) | kind |
|---|---|---|---|
| C=N.N#[N+]c1ccccc1 | 3.24 ± 0.03 | +0.86 ± 0.03 |  |
| N#[N+][C@H]1C=CC=C2CN[C@@H]21 | 3.74 ± 0.03 | +2.21 ± 0.03 |  |

Start: C=CCc1cccc([N+]#N)c1

| product | barrier (eV) | reaction energy (eV) | kind |
|---|---|---|---|
| C=C[C@H]1[C@H]2C=CC([N+]#N)=C[C@@H]12 | 3.29 ± 0.10 | +1.43 ± 0.03 |  |
| N#[N+][C@]12C=C[C@@H]3C(=C1)C[C@@H]3C2 | 3.48 ± 0.04 | +2.68 ± 0.03 |  |

Start: CC(=O)Cc1cccc([N+]#N)c1

| product | barrier (eV) | reaction energy (eV) | kind |
|---|---|---|---|
| CC(=O)/C=C1\C=C([N+]#N)C=CC1 | 3.94 ± 0.05 | +1.28 ± 0.04 | [1,3] hydrogen shift |